Loss of ethane: 12 computed examples (electronic energies, gas phase; products apart; closed-shell steps only; from a machine-learned potential)

barrier, reaction energy in kJ/mol
- CC[C@@](O)(OP)[C@@H](C)N → CC.CC(N)C(=O)OP: 356 ± 3, 17 ± 3
- CCC(C)(P)OPO → CC.CC(=P)OPO: 356 ± 2, 77 ± 2
- CCC(O)c1ccc(N)cc1 → CC.Nc1ccc(C=O)cc1: 370 ± 3, 38 ± 3
- CCC(O)CCc1ccccc1 → CC.O=CCCc1ccccc1: 376 ± 2, 58 ± 2
- CCC(O)Cc1ccc(C)cc1 → CC.Cc1ccc(CC=O)cc1: 379 ± 2, 66 ± 2
- CCCO → C=O.CC: 382 ± 8, 76 ± 1
- CCC(O)CS → CC.O=CCS: 387 ± 2, 67 ± 2
- CCC(O)CC(F)(F)F → CC.O=CCC(F)(F)F: 389 ± 3, 74 ± 3
- CCC(O)C(F)F → CC.O=CC(F)F: 409 ± 2, 94 ± 2
- CCCCO → CC.CC=O: 442 ± 1, 40 ± 1
- CC/C=C(\O)C(N)(CC)CCl → CC.CC/C=C(O)/C(N)=C/Cl: 451 ± 3, 79 ± 3
- CC/C=C(\O)C(N)(CC)CCl → CC.CC/C=C(\O)C(=N)CCl: 453 ± 3, 81 ± 3